Loss of methylamine, calculated (gas phase, no zero-point energy; products apart; closed-shell steps only; machine-learned potential)

(reaction energy, barrier; kcal/mol)
CN[C@@H]1CNN2C[C@@H]2P1[SiH3] | CN.[SiH3]P1C=CNN2CC21 | +11 ± 1 | 62 ± 1
CO/C(N)=C(/C)CCCN | C=C/C(C)=C(/N)OC.CN | +20 ± 1 | 86 ± 2
CNC(C)(N)N=C=C(C)C | CC(=N)N=C=C(C)C.CN | +15 ± 1 | 56 ± 1
CCCC(C)C(=O)NC | CCCC(C)=C=O.CN | +44 ± 1 | 79 ± 1